Calculated reactions (gas phase, electronic energies; closed-shell steps only; machine-learned potential)

# FCCSCc1ccco1

| product | barrier (kJ/mol) | kind |
|---|---|---|
| FC[C@@H]1SC[C@]12C=CCO2 | 301 ± 3 |  |
| F[C@@H]1CSC[C@H]2C=C[C@H]1O2 | 355 ± 3 |  |
| C=C1OC=C[C@@H]1[C@H](S)CF | 379 ± 3 |  |
| FCCS/C=C1/C=CCO1 | 385 ± 3 | [1,5] hydrogen shift |
| C=C=CC(=O)CSCCF | 395 ± 3 |  |

# O=[N+]([O-])C1C=C1c1ccccc1

| product | barrier (kJ/mol) | kind |
|---|---|---|
| O=NOC1C=C1c1ccccc1 | 144 ± 4 | [2,3] sigmatropic shift |
| O=NOC1(c2ccccc2)C=C1 | 150 ± 4 | [2,3] sigmatropic shift |
| [O-][n+]1cc(-c2ccccc2)co1 | 219 ± 9 | [1,3] shift of a group |

# C=C(C)/N=C(\C)C(C)=O

| product | barrier (kJ/mol) | kind |
|---|---|---|
| C=C(N=C(C)C)C(C)=O | 165 ± 3 | [1,5] hydrogen shift |
| CC(=O)C1(C)CC(C)=N1 | 172 ± 3 | ring closure (ring of 4) |
| CC(C)=NC1(C)CC1=O | 308 ± 3 |  |